Computed barriers and reaction energies (electronic energies, gas phase; reactants and products apart; closed-shell steps only; from a machine-learned potential, ±0.6 kcal/mol)

C=C=C[C:1](C)([OH:2])[O:3]CN → C=C=C[C:1](C)=[O:2].NC[OH:3] (fragmentation): broken C1–O3, O2–H4; formed O3–H4; Ea = 44.0 kcal/mol, energy change 6.1 kcal/mol

C=C=CC(C)(O)[O:1][CH2:2][NH2:3] → C=C=CC(C)(O)[OH:1].[CH2:2]=[NH:3] (fragmentation): broken O1–C2, N3–H4; formed O1–H4; Ea = 52.9 kcal/mol, energy change 17.4 kcal/mol

C=C=C[C:1](OCN)([CH3:2])[OH:3] → C=C=C[C:1](OCN)=[CH2:2].[OH2:3] (loss of water): broken C1–O3, C2–H4; formed O3–H4; Ea = 62.4 kcal/mol, energy change 14.5 kcal/mol

C[C:2](O)(C=C=[CH2:1])[O:3]CN → C/[C:2](O)=C/C#[CH:1].NC[OH:3] (fragmentation): broken C1–H4, C2–O3; formed O3–H4; Ea = 63.1 kcal/mol, energy change 12.6 kcal/mol

C=C=[CH:1][C:2](C)(OCN)[OH:3] → C=C=[CH2:1].C[C:2](OCN)=[O:3] (fragmentation): broken C1–C2, O3–H4; formed C1–H4; Ea = 64.5 kcal/mol, energy change -4.3 kcal/mol

C=C=[CH:1][C:2](C)(OCN)[OH:3] → C=C=[C:1]=[C:2](C)OCN.[OH2:3] (loss of water): broken C1–H4, C2–O3; formed O3–H4; Ea = 66.6 kcal/mol, energy change 20.0 kcal/mol


C/[CH:2]=N/C(O)=[O:3].CC(P)O[NH:1]N → C[C@@H](P)O[N:1](N)[C@H:2](C)N=C(O)[OH:3] (addition): broken N1–H4; formed N1–C2, H4–O3; Ea = 6.4 kcal/mol, energy change -12.1 kcal/mol

C/[CH:2]=N/C(O)=[O:3].CC(ONN)[PH2:1] → CC(ONN)[PH:1][O:3]/C(O)=N\[CH2:2]C (addition): broken P1–H4; formed P1–O3, H4–C2; Ea = 39.1 kcal/mol, energy change -8.3 kcal/mol

C/C=N/[C:2](O)=[O:3].CC(P)ON[NH2:1] → C/C=N/[C:2](O)([NH:1]NOC(C)P)[OH:3] (addition): broken N1–H4; formed N1–C2, H4–O3; Ea = 39.2 kcal/mol, energy change 0.0 kcal/mol


C1CN[CH:2]([CH2:3][CH3:4])C(=[CH2:1])N1 → C1CN[CH:2]=C([CH3:1])N1.[CH2:3]=[CH2:4] (loss of ethylene): broken C2–C3, C4–H5; formed C1–H5; Ea = 58.0 kcal/mol, energy change 22.7 kcal/mol

CCC1NCC[NH:2]C1=[CH2:1] → CCC1NCC[N:2]=C1[CH3:1] ([1,3] hydrogen shift): broken N2–H3; formed C1–H3; Ea = 60.1 kcal/mol, energy change -6.5 kcal/mol

CCC1N[CH2:4][CH2:3][NH:2]C1=[CH2:1] → CCC(N[CH:4]=[CH2:3])C([CH3:1])=[NH:2] (rearrangement): broken N2–C3, C4–H5; formed C1–H5; Ea = 64.6 kcal/mol, energy change 4.7 kcal/mol

CCC1NCC[NH:2]C1=[CH2:1] → CCC1NCC[NH2+:2]C1=[CH-:1] ([1,3] hydrogen shift): broken C1–H3; formed N2–H3; Ea = 76.3 kcal/mol, energy change 69.4 kcal/mol

C=C1N[CH2:1][CH2:2][NH:3]C1CC → C=C(N[CH3:1])C(CC)[N:3]=[CH2:2] (rearrangement): broken C1–C2, N3–H4; formed C1–H4; Ea = 115.8 kcal/mol, energy change 13.5 kcal/mol


C[C:1]#C[CH2:2]O.N=C1O[N:4]=[CH:3]1 → C[C:1](=C=[CH:2]O)[N:4]1OC(=N)[CH2:3]1 (addition): broken C2–H5; formed C1–N4, H5–C3; Ea = 28.8 kcal/mol, energy change -24.3 kcal/mol